Computed reactant, transition state and product (electronic energies, gas phase; ±0.8 kcal/mol)

OC(=S)N1CC[C@H]2C[C@]21CCl → O=C(S)N1CC[C@H]2C[C@]21CCl ([1,3] hydrogen shift)

Start (Å)
O 1.0 2.7 0.6
C 0.4 1.9 -0.3
S -0.2 2.5 -1.7
N 0.4 0.6 0.1
C 0.8 0.2 1.4
C -0.3 -0.9 1.8
C -0.7 -1.4 0.4
C -1.7 -0.5 -0.4
C -0.2 -0.4 -0.6
C 0.5 -0.8 -1.9
Cl -0.2 -2.3 -2.6
H 1.0 3.6 0.2
H 0.8 1.0 2.1
H 1.8 -0.2 1.4
H 0.2 -1.7 2.4
H -1.1 -0.4 2.3
H -0.7 -2.4 0.2
H -2.2 0.3 0.1
H -2.3 -1.1 -1.1
H 0.4 -0.0 -2.7
H 1.5 -1.0 -1.7

Saddle point (Å), 27.2 kcal/mol above the start
O 1.0 2.8 0.5
C 0.5 1.9 -0.2
S -0.1 2.6 -1.6
N 0.5 0.6 0.1
C 0.8 0.2 1.5
C -0.2 -0.9 1.8
C -0.7 -1.4 0.4
C -1.7 -0.5 -0.4
C -0.2 -0.4 -0.6
C 0.5 -0.8 -1.9
Cl -0.2 -2.2 -2.6
H 0.6 3.5 -0.5
H 0.8 1.0 2.2
H 1.8 -0.3 1.5
H 0.2 -1.7 2.4
H -1.1 -0.5 2.3
H -0.7 -2.4 0.2
H -2.1 0.3 0.2
H -2.3 -1.0 -1.1
H 0.4 0.0 -2.6
H 1.5 -1.0 -1.7

Product (Å), -0.7 kcal/mol from the start
O 1.0 2.8 0.8
C 0.5 2.0 0.0
S -0.4 2.4 -1.5
N 0.6 0.6 0.2
C 0.9 0.0 1.5
C -0.2 -1.0 1.8
C -0.7 -1.4 0.4
C -1.6 -0.4 -0.4
C -0.1 -0.4 -0.6
C 0.6 -0.8 -1.9
Cl -0.2 -2.2 -2.7
H -0.0 3.7 -1.3
H 1.0 0.9 2.3
H 1.9 -0.5 1.5
H 0.1 -1.8 2.3
H -1.1 -0.5 2.3
H -0.7 -2.4 0.1
H -2.1 0.4 0.2
H -2.2 -0.9 -1.2
H 0.6 0.1 -2.6
H 1.6 -1.0 -1.7

Bond lengths, start to saddle to product (Å; atoms in order): O1-H12 0.96, 1.35, 2.50; S3-H12 2.51, 1.62, 1.34